Isomers, calculated energies in kcal/mol (gas phase, electronic energies; best shapes found)

CC(F)(F)SC1=C(F)CCS1  0
C/C=C(\F)C(=S)SC(C)(F)F  10 ± 1
C=C/C(F)=C(\S)SC(C)(F)F  14 ± 1
CC(F)(F)SC(=S)C1(F)CC1  18 ± 1

C=C1S/C1=C(/C)C(F)(F)Br  0
C#CC(=S)C(C)C(F)(F)Br  3 ± 1
C#C/C(S)=C(\C)C(F)(F)Br  4 ± 1

OC1(Br)CCNC1  0
NCCC(=O)CBr  0
OC1(CBr)CCN1  13 ± 1

CCc1noc(C)c1C  0
CCC(=N)C1(C)CC1=O  20 ± 1
C/C=C1\NOC(C)=C1C  27 ± 1
C=C1ONC(CC)=C1C  29 ± 1
C=C1[OH+][N-]C(CC)=C1C  73 ± 1

C[C@H]1[C@@H](C=O)CS1(=O)=O  0
O=S1(=O)CC=COCC1  4 ± 1
C=CS(=O)(=O)CCC=O  6 ± 1
C=CS(=O)(=O)C/C=C\O  10 ± 1
O=C1CC=S(=O)(O)CC1  27 ± 1
O=S12=CCOC(CC1)O2  45 ± 1
C=CS1(=O)=CCC(O)O1  49 ± 1
C=CS(=O)(O)=CCC=O  50 ± 1
C=C=S1(=O)CCC(O)O1  55 ± 1
C=C=S(=O)(O)CCC=O  61 ± 1

COC(C=S)CC(=N)Cl  0
COC1(/C=C(/N)Cl)CS1  3 ± 1
CO[C@H]1[C@@H](S)[C@@H]1C(=N)Cl  7 ± 1
COC(C=S)/C=C(/N)Cl  8 ± 1

CCC(C)c1cc(Cl)c(C)[nH]1  0
C=C1N[C@H]([C@@H](C)CC)C=C1Cl  20 ± 1
C=C1CC[C@H](C)[C@H](N)C=C1Cl  23 ± 1
C=C/C(Cl)=C\C(=N)C(C)CC  30 ± 1
C=C=C(Cl)/C=C(\N)C(C)CC  45 ± 1

CC1(N)CCC(F)=C1N  0
C=C(F)C(C)(N)C(C)=N  14 ± 1
C=C(F)[C@]1(N)C[C@]1(C)N  27 ± 1

CC(=C=CNC(=O)O)C#N  0
CC1=CC=NC(=O)/C1=N\O  24 ± 1
Cc1cc[nH]c(=O)c1N=O  26 ± 2
CC1=C=CNC(=O)/C1=N\O  65 ± 1
CC1=C=CN=C(O)/C1=N\O  80 ± 2
C#C/C(C)=C(/N=O)C(=N)O  82 ± 1
CC1=C2CNC(=O)C12N=O  91 ± 1

CC(=P)/C=C(\N)C(F)OCO  0
C/C(P)=C\C(=N)C(F)OCO  3 ± 1
CC(P)=C=C(N)C(F)OCO  17 ± 1
CC1=[PH]=C1[C@H](N)[C@@H](F)OCO  18 ± 1